Computed reactant, transition state and product (electronic energies, gas phase; ±0.6 kcal/mol)

N=CP[C@@H]1C[C@H](O)C1 → NC=P.OC1C=CC1

Start (Å)
N 0.86 2.59 2.06
C 1.10 1.44 1.55
P 1.87 1.07 -0.08
C 0.59 -0.04 -0.81
C 0.44 -1.46 -0.21
C -1.05 -1.38 -0.56
O -1.89 -1.96 0.40
C -0.93 0.16 -0.62
H 1.08 3.33 1.39
H 0.90 0.57 2.18
H 1.47 2.28 -0.69
H 0.84 -0.11 -1.87
H 0.55 -1.45 0.87
H 1.03 -2.27 -0.64
H -1.24 -1.79 -1.56
H -2.80 -1.87 0.12
H -1.47 0.70 -1.39
H -1.15 0.58 0.36

Saddle point (Å), 53.6 kcal/mol above the start
N -0.16 1.71 1.31
C 1.06 1.13 1.45
P 2.20 1.03 0.16
C 0.64 -0.11 -1.02
C 0.42 -1.52 -0.45
C -1.07 -1.15 -0.29
O -1.51 -1.30 1.04
C -0.71 0.25 -0.79
H -0.07 2.50 0.67
H 1.10 0.35 2.20
H 1.74 2.17 -0.55
H 1.19 0.10 -1.93
H 0.91 -1.71 0.50
H 0.62 -2.34 -1.14
H -1.71 -1.69 -0.98
H -2.41 -0.95 1.11
H -1.32 0.94 -1.37
H -0.72 0.99 0.60

Product (Å), 19.7 kcal/mol from the start
N 0.56 1.41 1.38
C 1.69 0.83 1.82
P 3.27 1.45 1.94
C -0.23 -0.38 -2.05
C 0.01 -1.40 -0.96
C -1.46 -1.09 -0.53
O -1.54 -0.62 0.81
C -1.46 -0.06 -1.64
H 0.61 2.31 0.94
H 1.54 -0.18 2.18
H 2.96 2.72 1.38
H 0.39 -0.06 -2.88
H 0.73 -1.10 -0.20
H 0.20 -2.43 -1.26
H -2.14 -1.92 -0.68
H -2.47 -0.55 1.05
H -2.21 0.63 -1.99
H -0.26 0.85 1.21

Changing bonds at start, saddle and product (Å; atoms numbered as listed): P3–C4 1.84, 2.27, 5.62; C8–H18 1.09, 1.57, 3.22; N1–H18 3.31, 1.15, 1.01